Isomers by computed energy, kJ/mol (electronic energies, gas phase; best shapes found; machine-learned potential, ±3 kJ/mol)

C[n+]1[bH-]c(C(N)S)oc1 < C[N+]1=COC(N)(C=S)[BH2-]1 < CN1B[C@]2(N[C@@H]2S)OC1 < C[N+]1=CO[C@]2([BH2-]1)N[C@@H]2S
0, 1, 34, 78

C/N=C1/C=C(Br)C(C)(Cl)O1 < C/N=C(Cl)/C=C(/C)C(=O)Br < CN=C=CC(C)(Br)C(=O)Cl < CN=C=CC(=O)C(C)(Cl)Br < CNC#CC(C)(Br)C(=O)Cl
0, 9, 65, 69, 128